Isomers, calculated energies in kcal/mol (gas phase, electronic energies; best shapes found)

isomer,energy
C#C/C=C\C=C/C=O,0.0
C#C/C=C\CC=C=O,5.1 ± 0.3
O=CC1C=C=CC=C1,14.9 ± 0.3

isomer,energy
CC=C=C(C)C(O)CN,0.0
CC#C[C@H](C)[C@@H](O)CN,0.0
CC(C)=C=CC(O)CN,0.2 ± 0.6

isomer,energy
CC/C(C#N)=N/C(F)NC,0.0
CCC(=C=N)/N=C(\F)NC,16.9 ± 0.7
CNC(F)/N=C1/CCC1=N,19.3 ± 0.7
CCC(=C=N)N/C(F)=N/C,20.9 ± 0.7
CC/C([C]N)=N/C(F)=N\C,40.0 ± 0.7

isomer,energy
CC[SiH2]/C(F)=N\C=N,0.0
CC[SiH2]/C(F)=N/C=N,1.0 ± 0.6
N=CNC1(F)CC[SiH2]1,1.9 ± 0.6
N/C=N/C1(F)CC[SiH2]1,2.6 ± 0.6
N=CN[C]CC[SiH2]F,3.0 ± 0.6

isomer,energy
N=C=NC(=O)C1(C(=O)[SiH3])C=C1,0.0
C=CC1(C(=O)[SiH3])C(=O)N1C#N,2.4 ± 0.8
O=C1N=C=NC(O)([SiH3])C12C=C2,24.3 ± 0.8
O=C1N=CN=C([OH+][SiH2-])C12C=C2,24.7 ± 0.8

isomer,energy
CCC(=C=O)C(C)=O,0.0
CC(=O)C1=COCC1,2.1 ± 0.3
CC(=O)C1(C=O)CC1,10.0 ± 0.3
C=C(O)C1(C=O)CC1,22.3 ± 0.3
C=C1OC(O)C12CC2,37.6 ± 0.3